Isomers by computed energy, kcal/mol (gas phase, no zero-point energy; best shapes found; machine-learned potential)

isomer,energy
CC[C@H](C)N1C[C@@H](O)C[C@@H]1Br,0.0
CC[C@H](C)N(CC=O)[C@H](C)Br,11.1 ± 0.8
CC[C@H](C)N(C)[C@@H](Br)CC=O,12.3 ± 0.8

isomer,energy
NCC(=O)OP,0.0
NCC1(O)OP1,25.4 ± 0.4
N/C=C(/O)OP,26.6 ± 0.4
OC1(OP)CN1,34.8 ± 0.4

isomer,energy
CCN(O)C(=O)NO,0.0
CCN(O)/C(O)=N\O,14.8 ± 0.6
CCN([O-])C(=O)[NH2+]O,27.0 ± 0.6
CC[NH+](O)C1([O-])NO1,33.9 ± 0.6

isomer,energy
COC(N)(C=O)CS,0.0
COC(N)(C=S)CO,7.3 ± 0.6
CO[C@]1(N)CO[C@@H]1S,16.8 ± 0.6
COC[C@]1(N)O[C@@H]1S,19.0 ± 0.6
CO[C@]1([NH3+])[CH-]O[C@@H]1S,92.9 ± 0.6

isomer,energy
CCC(O)=C=N[SiH](C)C#N,0.0
CCC#CN(O)[SiH](C)C#N,46.5 ± 0.7
CCC(=C=NO)N=C=[SiH]C,103.3 ± 0.7

isomer,energy
[O-]C(O)CF,0.0
[O-]OCCF,72.1 ± 0.4
OOC[CH-]F,92.6 ± 0.4

isomer,energy
C1C[C@]23CCN2[C@H]13,0.0
C=C1C(=C)N1CC,2.8 ± 0.5
CCN1C2=C1CC2,67.7 ± 0.5

isomer,energy
COc1ccc(C([O-])O)cc1,0.0
COc1ccc(CO[O-])cc1,71.4 ± 0.5
COC1=CC2OOCC2=C[CH-]1,89.0 ± 0.5
COC12C=CC(=C[CH-]1)COO2,126.5 ± 0.6

isomer,energy
NCC1C=NCC1,0.0
C1C[C@H]2CN[C@H]2N1,11.5 ± 0.5
NCCC1C=NC1,24.9 ± 0.5
C1C[C-]2C[NH2+]C2N1,79.0 ± 0.5
[CH-]1C[NH2+][C@@H]2NC[C@H]12,84.5 ± 0.5

isomer,energy
C/C=C/[C@](C)([C@H](C)N)[C@H](C)O,0.0
CC[C@H]1C[C@H](O)[C@@]1(C)[C@H](C)N,7.3 ± 0.8
CC[C@@H]1O[C@@H](C)[C@@]1(C)[C@H](C)N,8.1 ± 0.8